[4+2] cycloaddition: 5 computed examples (gas phase, no zero-point energy; relative to separate molecules; ±0.8 kcal/mol)

(reaction energy, barrier; kcal/mol)
C=P.O=C(O)Cc1ccc(F)cc1 | O=C(O)C[C@]12C=C[C@](F)(C=C1)CP2 | -9 | 19
C=P.O=C(O)Cc1ccccc1 | O=C(O)C[C@]12C=C[C@H](C=C1)CP2 | -6 | 19
C=C(C)C(=C)F.FC1=C(Cl)OC1 | CC1=C(F)C[C@@]2(Cl)OC[C@@]2(F)C1 | -64 | 22
COCC(=O)O.c1ccoc1 | COC[C@@]1(O)O[C@@H]2C=C[C@H]1O2 | 17 | 39
O=C(O)COc1ccccc1.c1ccoc1 | O=C(O)CO[C@]12C=C[C@H](C=C1)[C@@H]1C=CO[C@@H]12 | 19 | 43